[1,5] hydrogen shift, calculated reaction energy and barrier (gas phase, no zero-point energy; closed-shell steps only; machine-learned potential, ±0.6 kcal/mol)

reaction energy, barrier in kcal/mol
CC(C)=C/N=C(/C)F>>C=C(C)/C=N\C(C)F  15.4  48.2
C/C(Br)=C(C)\C=C\F>>C=C(Br)/C(C)=C\CF  3.8  40.2
CC(=N)/C(C)=C/P>>C/C(N)=C(/C)C=P  -1.9  74.2
C=C(O)C/C(N)=C(/Cl)C(C)=N>>C=C(O)/C=C(N)\C(Cl)=C(\C)N  11.6  49.5
C=C=CN(CCC)C(C)S>>C=C/C=[N+](/CCC)C(C)[S-]  1.0  17.2